N#C/C=C/C=O with 5 partners: lowest calculated barriers found (electronic energies, gas phase; relative to separate molecules; ±0.6 kcal/mol)

barrier and reaction energy in kcal/mol
methanethiol → CSC(C=O)C=C=N   44.0   3.0
vinyl alcohol → N#CCC(C=O)CC=O   26.5   -32.3
methylamine → CNC(C#N)/C=C\O   12.0   -14.1
acetic acid → CC(=O)OC(=N)/C=C/C=O   21.4   -4.3
performic acid → N#CC(/C=C\O)OOC=O   29.7   -7.2